Isomers by computed energy, kcal/mol (electronic energies, gas phase; best shapes found; machine-learned potential)

C=C1OCNC=C1SC < C=[NH+]C1CC([O-])=C1SC < CSC1=C2CC1NCO2
0.0, 38.3 ± 0.7, 63.9 ± 0.6

---

CC1=CSCC(CS)=N1 < CC1=N/C(=C\S)CSC1 < C=C1CSC/C(=C/S)N1 < CC1CSCC(C=S)=N1 < C=C(C=S)/N=C(/C)CS < C=C(CS)/N=C(/C)C=S
0.0, 1.6 ± 0.6, 5.9 ± 0.6, 6.3 ± 0.6, 22.2 ± 0.6, 24.7 ± 0.6

---

C[Si](O)([SiH2]S)C(F)=S < C[Si@]1(O)[SiH2]S[C@@]1(F)S < C[Si@](O)([SiH]=S)[C@H](F)S < C[Si@]1(O)[SiH2]S[C@]1(F)S
0.0, 0.2 ± 0.6, 1.0 ± 0.6, 2.7 ± 0.6

---

CCC(=O)CC(=O)O < O=C1CCC(O)(O)C1 < C=C(O)CCC(=O)O < OC1=CC(O)(O)CC1 < OC1=CCC(O)(O)C1
0.0, 7.5 ± 0.3, 8.0 ± 0.3, 18.6 ± 0.3, 19.6 ± 0.3